Calculated reactions, lowest barriers found (electronic energies, gas phase; products apart; closed-shell steps only; from a machine-learned potential)

# C[C@@H]1OCC(=S)C[C@H]1O

| product | reaction energy (kJ/mol) | barrier (kJ/mol) | kind |
|---|---|---|---|
| C=C(S)CC(O)C(C)=O | -6 ± 3 | 230 ± 3 |  |
| C[C@@H]1OC=C(S)C[C@H]1O | -8 ± 3 | 251 ± 3 | [1,3] hydrogen shift |
| CC1C=CC(=S)CO1.O | 35 ± 3 | 254 ± 3 | loss of water |
| C=C(S)COC(C)C=O | 64 ± 3 | 286 ± 3 |  |
| C=CC(O)CC(=S)CO | 55 ± 3 | 303 ± 3 |  |
| CC1=CCC(=S)CO1.O | 37 ± 3 | 322 ± 3 | loss of water |

# N#CC1=NNC(N)O1

| product | reaction energy (kJ/mol) | barrier (kJ/mol) | kind |
|---|---|---|---|
| N#C/C([O-])=N/NC=[NH2+] | -20 ± 2 | 61 ± 2 | ring opening |
| N.N#Cc1nnco1 | 21 ± 2 | 214 ± 2 | loss of ammonia |
| N#CC(=O)N/N=C/N | -27 ± 2 | 260 ± 2 |  |

# C=C1C=NCC1(C)N

| product | reaction energy (kJ/mol) | barrier (kJ/mol) | kind |
|---|---|---|---|
| C=C1[CH-]N=CC1(C)[NH3+] | 224 ± 2 | 263 ± 2 | [1,3] hydrogen shift |
| C=C1C=NCC1=C.N | 63 ± 2 | 310 ± 2 | loss of ammonia |
| CC1=CN=CC1(C)N | -1 ± 2 | 327 ± 3 | [1,5] hydrogen shift |
| C=NCC(=C)C(=C)N | 86 ± 2 | 328 ± 3 |  |
| C=C(/C=N\C)C(C)=N | 70 ± 2 | 411 ± 2 |  |

# CC#C[C@@H]1O[C@@H]1N

| product | reaction energy (kJ/mol) | barrier (kJ/mol) | kind |
|---|---|---|---|
| CC#CC(O)C=N | -42 ± 2 | 149 ± 2 |  |
| CC=C=COC=N | -36 ± 2 | 196 ± 2 |  |
| CC#CCC(N)=O | -169 ± 2 | 237 ± 9 |  |
| CC1=C=CC(N)O1 | 56 ± 2 | 258 ± 2 | [1,3] shift of a group |
| C=C=C=CC(N)O | -2 ± 2 | 272 ± 2 |  |

# CC1=C(/N=C\O)CC1

| product | reaction energy (kJ/mol) | barrier (kJ/mol) | kind |
|---|---|---|---|
| CC1CC/C1=N/C=O | -25 ± 2 | 109 ± 2 | [1,5] hydrogen shift |
| CCC(C)=C=NC=O | 1 ± 2 | 199 ± 3 |  |

# C=C=C1OC(OC)CN1C

| product | reaction energy (kJ/mol) | barrier (kJ/mol) | kind |
|---|---|---|---|
| C=C[C-]1OC(OC)C=[N+]1C | 24 ± 3 | 294 ± 3 | [1,4] hydrogen shift |
| C=C=C1OC(OC)[CH-][NH+]1C | 235 ± 3 | 331 ± 3 | [1,2] hydrogen shift |
| C=C[C@@]12CO[C@@H](CN1C)O2 | -101 ± 3 | 427 ± 3 |  |